Easiest reactions found, calculated (gas phase, electronic energies; products apart; closed-shell steps only; from a machine-learned potential)

Reactant: NC[C@H]1CC(=C=O)[C@@H]1F
Product: F.NCC1=CC(=C=O)C1
Barrier: 59 ± 1 kcal/mol
Reaction energy: +17 ± 1 kcal/mol

Reactant: NC[C@H]1CC(=C=O)[C@@H]1F
Product: C=C1CC(=C=O)C1F.N
Barrier: 68 ± 1 kcal/mol
Reaction energy: +17 ± 1 kcal/mol

---

Reactant: C#C[Si@H]1CN[C@]1(F)C(=O)O
Product: C#C[Si-]1C[NH2+]C1(F)C(=O)O
Barrier: 60 ± 1 kcal/mol
Reaction energy: +28 ± 1 kcal/mol

Reactant: C#C[Si@H]1CN[C@]1(F)C(=O)O
Product: C#C[Si@H]1CN[C@H](F)C(=O)O1
Barrier: 66 ± 1 kcal/mol
Reaction energy: -41 ± 1 kcal/mol

Reactant: C#C[Si@H]1CN[C@]1(F)C(=O)O
Product: O[C@H]1OC=C=[Si]2CN[C@]12F
Barrier: 93 ± 1 kcal/mol
Reaction energy: +63 ± 1 kcal/mol

---

Reactant: C=N/C=C1\OCCC1C=O
Product: C/N=C\C1=C(C=O)CCO1
Barrier: 64 ± 1 kcal/mol
Reaction energy: -3 ± 1 kcal/mol

Reactant: C=N/C=C1\OCCC1C=O
Product: C=N[C@H]1[C@H]2OCC[C@@]12C=O
Barrier: 65 ± 1 kcal/mol
Reaction energy: +12 ± 1 kcal/mol

Reactant: C=N/C=C1\OCCC1C=O
Product: O=CC/N=C\C1=CCCO1
Barrier: 72 ± 1 kcal/mol
Reaction energy: +2 ± 1 kcal/mol

Reactant: C=N/C=C1\OCCC1C=O
Product: C=N/C=C1\OCC\C1=C/O
Barrier: 72 ± 1 kcal/mol
Reaction energy: +6 ± 1 kcal/mol

Reactant: C=N/C=C1\OCCC1C=O
Product: C/N=C\[C@]12OCC[C@H]1C2=O
Barrier: 79 ± 1 kcal/mol
Reaction energy: +29 ± 1 kcal/mol

Reactant: C=N/C=C1\OCCC1C=O
Product: C#N.C=C1OCCC1C=O
Barrier: 85 ± 2 kcal/mol
Reaction energy: +3 ± 1 kcal/mol

---

Reactant: CCC1COC1=N
Product: C=CCC.N=C=O
Barrier: 55 ± 1 kcal/mol
Reaction energy: -4 ± 1 kcal/mol

Reactant: CCC1COC1=N
Product: C=O.CCC=C=N
Barrier: 65 ± 1 kcal/mol
Reaction energy: +34 ± 1 kcal/mol

Reactant: CCC1COC1=N
Product: CCC(C#N)CO
Barrier: 67 ± 1 kcal/mol
Reaction energy: -13 ± 1 kcal/mol

Reactant: CCC1COC1=N
Product: CCCCOC#N
Barrier: 89 ± 1 kcal/mol
Reaction energy: +3 ± 1 kcal/mol

Reactant: CCC1COC1=N
Product: CCC1=C(N)OC1
Barrier: 90 ± 1 kcal/mol
Reaction energy: +18 ± 1 kcal/mol

Reactant: CCC1COC1=N
Product: CCC1CO1.[C-]#[NH+]
Barrier: 98 ± 1 kcal/mol
Reaction energy: +43 ± 1 kcal/mol